Easiest reactions found, calculated (electronic energies, gas phase; reactants and products apart; machine-learned potential)

{
  "reactant": "C/C=C(\\[C@H](C)Br)[C@](C)(S)CC",
  "reactions_kcal_mol": [
    {
      "product": "Br.C=C/C(=C\\C)C(C)(S)CC",
      "barrier": 42.3,
      "reaction_energy": 20.1,
      "error": 0.8,
      "type": "loss of hydrogen bromide"
    },
    {
      "product": "C/C=C/C(C)Br.CCC(C)=S",
      "barrier": 55.0,
      "reaction_energy": 14.5,
      "error": 2.2
    },
    {
      "product": "C/C=C(/C(C)=S)C(C)Br.CC",
      "barrier": 72.3,
      "reaction_energy": 15.5,
      "error": 0.8,
      "type": "loss of ethane"
    },
    {
      "product": "C/C=C\\C(C)Br.CCC(C)=S",
      "barrier": 80.8,
      "reaction_energy": 15.7,
      "error": 0.8
    },
    {
      "product": "C.C=C/C(=C\\Br)C(C)(S)CC",
      "barrier": 87.2,
      "reaction_energy": 23.9,
      "error": 0.8,
      "type": "loss of methane"
    },
    {
      "product": "C/C=C(/[C@H](C)S)[C@H](C)Br.C=C",
      "barrier": 99.0,
      "reaction_energy": 24.4,
      "error": 0.8,
      "type": "loss of ethylene"
    }
  ]
}

* * *

{
  "reactant": "CNB(CC=O)OCN",
  "reactions_kcal_mol": [
    {
      "product": "C=N.CNB(O)CC=O",
      "barrier": 54.9,
      "reaction_energy": 16.2,
      "error": 0.6
    },
    {
      "product": "CNB(/C=C\\O)OCN",
      "barrier": 64.2,
      "reaction_energy": 5.6,
      "error": 0.6,
      "type": "[1,3] hydrogen shift"
    },
    {
      "product": "CNB(C)OCNC=O",
      "barrier": 76.3,
      "reaction_energy": -11.0,
      "error": 0.6
    }
  ]
}

* * *

{
  "reactant": "ClOC1CC1.NCC(Cl)C=O",
  "reactions_kcal_mol": [
    {
      "product": "Cl.NCC(Cl)C(=O)OC1CC1",
      "barrier": 36.4,
      "reaction_energy": -60.8,
      "error": 2.2
    }
  ]
}

* * *

{
  "reactant": "CC(S)SC(=O)OC=S",
  "reactions_kcal_mol": [
    {
      "product": "CC=S.OC(=S)OC=S",
      "barrier": 36.0,
      "reaction_energy": 29.4,
      "error": 0.6
    },
    {
      "product": "CC(S)OC(=S)OC=S",
      "barrier": 50.4,
      "reaction_energy": 14.5,
      "error": 0.6,
      "type": "[1,3] shift of a group"
    },
    {
      "product": "C=CS.OC(=S)OC=S",
      "barrier": 52.0,
      "reaction_energy": 32.1,
      "error": 0.7
    },
    {
      "product": "C[C@@H]1S[C@@](O)(OC=S)S1",
      "barrier": 52.2,
      "reaction_energy": 16.6,
      "error": 0.6
    }
  ]
}

* * *

{
  "reactant": "C=C(C)ONCC=O",
  "reactions_kcal_mol": [
    {
      "product": "CC(C)=O.N=CC=O",
      "barrier": 24.3,
      "reaction_energy": -35.5,
      "error": 0.6,
      "type": "loss of acetone"
    },
    {
      "product": "C=N.CC(=O)CC=O",
      "barrier": 41.3,
      "reaction_energy": -30.2,
      "error": 0.6
    },
    {
      "product": "C=C(C)O.N=CC=O",
      "barrier": 49.9,
      "reaction_energy": -24.4,
      "error": 0.6
    },
    {
      "product": "CC1COC=CNO1",
      "barrier": 55.1,
      "reaction_energy": -0.1,
      "error": 0.6
    },
    {
      "product": "C=C(C)ON1CC1O",
      "barrier": 67.0,
      "reaction_energy": 13.9,
      "error": 2.1
    },
    {
      "product": "C=CC.O=CCN=O",
      "barrier": 71.1,
      "reaction_energy": 24.3,
      "error": 0.6,
      "type": "loss of propene"
    }
  ]
}

* * *

{
  "reactant": "CC(C)[C@H](O)N[C@@H](C)F",
  "reactions_kcal_mol": [
    {
      "product": "C/C=N/C(O)C(C)C.F",
      "barrier": 52.8,
      "reaction_energy": 16.8,
      "error": 0.6,
      "type": "loss of hydrogen fluoride"
    },
    {
      "product": "CC(C)=CNC(C)F.O",
      "barrier": 66.5,
      "reaction_energy": 16.1,
      "error": 0.6,
      "type": "loss of water"
    },
    {
      "product": "CC(C)=CO.CC(N)F",
      "barrier": 84.6,
      "reaction_energy": 21.6,
      "error": 0.6
    },
    {
      "product": "CC(F)NC=O.CCC",
      "barrier": 87.6,
      "reaction_energy": 5.5,
      "error": 0.6
    }
  ]
}

* * *

{
  "reactant": "C=C1NC[C@H](N)S[C@@H]1S",
  "reactions_kcal_mol": [
    {
      "product": "CC1=[NH+]C[C@H](N)S[C@@H]1[S-]",
      "barrier": 31.2,
      "reaction_energy": 17.3,
      "error": 0.6,
      "type": "[1,4] hydrogen shift"
    },
    {
      "product": "C[C@@]12NC[C@H](N)S[C@@H]1S2",
      "barrier": 39.5,
      "reaction_energy": -5.4,
      "error": 0.6
    },
    {
      "product": "C=C(C=S)NCC(N)S",
      "barrier": 42.4,
      "reaction_energy": 7.6,
      "error": 0.6
    },
    {
      "product": "C=C1NCC(N)[SH+]C1[S-]",
      "barrier": 45.1,
      "reaction_energy": 41.2,
      "error": 0.6,
      "type": "[1,3] hydrogen shift"
    },
    {
      "product": "C=C(NCC=N)C(S)S",
      "barrier": 50.0,
      "reaction_energy": 14.4,
      "error": 0.6
    },
    {
      "product": "C[C@]1(NCC=N)S[C@@H]1S",
      "barrier": 54.1,
      "reaction_energy": 11.5,
      "error": 0.7
    },
    {
      "product": "C/C(=C/S)NCC(N)=S",
      "barrier": 60.1,
      "reaction_energy": -9.5,
      "error": 0.6
    }
  ]
}

* * *

{
  "reactant": "C/C(=C\\N=C\\F)C1CC1",
  "reactions_kcal_mol": [
    {
      "product": "C=C(/C=N\\CF)C1CC1",
      "barrier": 43.6,
      "reaction_energy": 11.3,
      "error": 0.7,
      "type": "[1,5] hydrogen shift"
    }
  ]
}

* * *

{
  "reactant": "CCC1(Cl)CC(C)=C=CO1",
  "reactions_kcal_mol": [
    {
      "product": "C#CC(=C)C.CCC(=O)Cl",
      "barrier": 32.8,
      "reaction_energy": -7.0,
      "error": 0.7,
      "type": "retro-[4+2] cycloaddition"
    },
    {
      "product": "C=C(Cl)CC.CC#CC=O",
      "barrier": 38.6,
      "reaction_energy": 6.0,
      "error": 0.7,
      "type": "retro-[4+2] cycloaddition"
    },
    {
      "product": "C/C=C1\\CC(C)=C=CO1.Cl",
      "barrier": 38.7,
      "reaction_energy": 19.7,
      "error": 0.7,
      "type": "loss of hydrogen chloride"
    },
    {
      "product": "CCC1=CC(C)=C=CO1.Cl",
      "barrier": 41.0,
      "reaction_energy": 13.1,
      "error": 0.7,
      "type": "loss of hydrogen chloride"
    }
  ]
}

* * *

{
  "reactant": "CC1OC=C=CN1C",
  "reactions_kcal_mol": [
    {
      "product": "C#C/C=N/C.CC=O",
      "barrier": 24.1,
      "reaction_energy": -3.5,
      "error": 0.6,
      "type": "retro-[4+2] cycloaddition"
    },
    {
      "product": "C=C=CN(C)C(C)=O",
      "barrier": 42.1,
      "reaction_energy": -42.1,
      "error": 0.6
    }
  ]
}

* * *

{
  "reactant": "O=C1CC(Cl)NO1",
  "reactions_kcal_mol": [
    {
      "product": "Cl.O=C1CC=NO1",
      "barrier": 33.3,
      "reaction_energy": 5.9,
      "error": 0.5,
      "type": "loss of hydrogen chloride"
    },
    {
      "product": "Cl.O=c1cc[nH]o1",
      "barrier": 35.5,
      "reaction_energy": 10.2,
      "error": 0.5,
      "type": "loss of hydrogen chloride"
    },
    {
      "product": "ClC1CN1.O=C=O",
      "barrier": 56.8,
      "reaction_energy": -18.2,
      "error": 2.1,
      "type": "loss of carbon dioxide"
    },
    {
      "product": "C=C(N)Cl.O=C=O",
      "barrier": 65.0,
      "reaction_energy": -35.3,
      "error": 0.5,
      "type": "loss of carbon dioxide"
    },
    {
      "product": "O=C1ONCC1Cl",
      "barrier": 74.2,
      "reaction_energy": 6.7,
      "error": 0.7
    },
    {
      "product": "C=C=O.[O-]/[NH+]=C\\Cl",
      "barrier": 75.4,
      "reaction_energy": 55.7,
      "error": 0.5,
      "type": "retro-[3+2] cycloaddition"
    },
    {
      "product": "OC1=CC(Cl)NO1",
      "barrier": 79.2,
      "reaction_energy": 21.2,
      "error": 0.5,
      "type": "[1,3] hydrogen shift"
    },
    {
      "product": "O=C=CC(Cl)NO",
      "barrier": 81.3,
      "reaction_energy": 30.5,
      "error": 0.5
    }
  ]
}

* * *

{
  "reactant": "C=C1PCC1=S.OC#CC1CC1",
  "reactions_kcal_mol": [
    {
      "product": "CC1(C(=C=O)C2CC2)PCC1=S",
      "barrier": 14.4,
      "reaction_energy": -57.1,
      "error": 0.8,
      "type": "addition"
    },
    {
      "product": "OC1=C(C2CC2)SC2=C(C1)PC2",
      "barrier": 16.5,
      "reaction_energy": -69.6,
      "error": 0.8,
      "type": "[4+2] cycloaddition"
    }
  ]
}